Computed activation energies (electronic energies, gas phase; relative to separate molecules; closed-shell steps only)

# C#CC(=C=C=C)C(C)Br

| product | barrier (kcal/mol) |
|---|---|
| C#CC1=C(C(C)Br)C1=C | 49.4 ± 0.6 |
| C#CC#CC=C.C=CBr | 56.7 ± 0.6 |
| C#C/C(C#CC)=C(\C)Br | 63.7 ± 0.6 |
| C=C=C=C=C=C.C=CBr | 64.8 ± 0.6 |
| C#C[C@]1(C#CC)C[C@H]1Br | 77.2 ± 0.6 |

# C=NNCC(C)(S)Br

| product | barrier (kcal/mol) |
|---|---|
| C=[NH+]NCC(C)=S.[Br-] | 22.1 ± 0.6 |
| C=NNC[C-](C)[SH+]Br | 38.8 ± 0.6 |
| C/N=[NH+]/CC(C)([S-])Br | 40.5 ± 0.6 |
| C=NN/C=C(\C)Br.S | 75.5 ± 2.1 |

# C1CC2(CO2)O1.C1N[C@H]2S[C@@H]12

| product | barrier (kcal/mol) |
|---|---|
| O=C(CO)CCSC1[C]NC1 | 61.8 ± 0.9 |

# CC(C)=C=CO.CCP(C)Cl

| product | barrier (kcal/mol) |
|---|---|
| CCP(Cl)CC(C)(C)/C=C\O | 88.7 ± 0.8 |

# COC(N)CP.COC12CC1=N2

| product | barrier (kcal/mol) |
|---|---|
| CO[C@H](CP)N[C@]1(OC)C[C]N1 | 40.8 ± 0.9 |

# C=C(S)C(O)S.CC1=C(N)CS1

| product | barrier (kcal/mol) |
|---|---|
| C[C@]1(CC(=S)[C@@H](O)S)SC[C@@H]1N | 18.7 ± 0.8 |
| C[C@]1(C[C@H](S)[C@H](O)S)SCC1=N | 32.7 ± 0.8 |
| C=C1SC[C@]1(N)[C@@](C)(S)[C@@H](O)S | 45.1 ± 2.2 |
| CC1=C(NC[C@H](S)[C@H](O)S)CS1 | 48.3 ± 0.8 |